Computed reactions, easiest found (gas phase, no zero-point energy; reactants and products apart; closed-shell steps only; from a machine-learned potential, ±0.7 kcal/mol)

**CCC/C=C\C=C\OC**
→ C=C.C=CC/C=C/OC: Ea = 66 kcal/mol; reaction energy 32 kcal/mol
→ CC/C=C/C=C/COC: Ea = 73 kcal/mol; reaction energy 4 kcal/mol
→ CCCC/C=C/C1CO1: Ea = 100 kcal/mol; reaction energy 8 kcal/mol

---

**CC[C@@](C)(Cl)C[C@](N)(O)F**
→ CCC(C)(Cl)/C=C(/N)O.F: Ea = 39 kcal/mol; reaction energy 20 kcal/mol
→ C=C(CC)CC(N)(O)F.Cl: Ea = 48 kcal/mol; reaction energy 20 kcal/mol
→ CC[C@@H](C)[C@@H](Cl)[C@](N)(O)F: Ea = 61 kcal/mol; reaction energy 4 kcal/mol
→ CCC(C)(Cl)CC(=N)F.O: Ea = 61 kcal/mol; reaction energy 15 kcal/mol
→ CC(C)(CCl)CC(N)(O)F: Ea = 62 kcal/mol; reaction energy 3 kcal/mol
→ CCC(C)(Cl)/C=C(\N)F.O: Ea = 69 kcal/mol; reaction energy 23 kcal/mol

---

**CNSN1OCC1=O**
→ CNC(=O)CON=S: Ea = 34 kcal/mol; reaction energy -14 kcal/mol
→ CNSCON=C=O: Ea = 58 kcal/mol; reaction energy 1 kcal/mol
→ CN1SN2OCC12O: Ea = 58 kcal/mol; reaction energy 26 kcal/mol

---

**C/C=C/C(C)C.CC1(OP)CO1**
→ CC(C)C[C@@H](C)PO[C@@]1(C)CO1: Ea = 72 kcal/mol; reaction energy -27 kcal/mol
→ CC(C)C[C@@H](C)[C@@H]1O[C@@]1(C)OP: Ea = 93 kcal/mol; reaction energy -27 kcal/mol

---

**C=CN1NC1C.N=NCC1CC1**
→ C[C@@H]1NN1[C@@H](C)N/N=C/C1CC1: Ea = 33 kcal/mol; reaction energy -33 kcal/mol
→ CC1NN1CCN/N=C/C1CC1: Ea = 36 kcal/mol; reaction energy -27 kcal/mol

---

**O=C1OC=C2CC=C12**
→ O=C=C1[C@@H]2C[C@]12C=O: Ea = 39 kcal/mol; reaction energy 25 kcal/mol
→ O=C=C1CC=C1C=O: Ea = 55 kcal/mol; reaction energy -2 kcal/mol
→ O=C=C1C=CC1C=O: Ea = 57 kcal/mol; reaction energy 1 kcal/mol
→ O=C1OCC2=CC=C12: Ea = 76 kcal/mol; reaction energy 24 kcal/mol

---

**C[C@@]1(O)CC[C@]12BNCC2**
→ CC(=O)CCC1BNCC1: Ea = 71 kcal/mol; reaction energy -13 kcal/mol
→ CCC1(C(C)=O)BNCC1: Ea = 75 kcal/mol; reaction energy -16 kcal/mol
→ CC1(O)CCC12[BH-]1[NH2+]CC12: Ea = 98 kcal/mol; reaction energy 49 kcal/mol

---

**CN(Br)CCl.NOC1=CC1=O**
→ CN(CCl)C(Br)C(=C=O)ON: Ea = 26 kcal/mol; reaction energy -54 kcal/mol

---

**CC[C@@H](O)C[C@@H](N)F**
→ CCC(O)CC=N.F: Ea = 47 kcal/mol; reaction energy 16 kcal/mol
→ CC(N)F.CCC=O: Ea = 97 kcal/mol; reaction energy 15 kcal/mol
→ CCC(C)O.N=CF: Ea = 109 kcal/mol; reaction energy 23 kcal/mol

---

**CC/C(C)=C\C(O)C=O**
→ C=C(CC)C1[C@@H](O)[C@@H]1O: Ea = 56 kcal/mol; reaction energy 23 kcal/mol
→ C/C=C(C)/C=C\O.C=O: Ea = 68 kcal/mol; reaction energy 27 kcal/mol
→ C=C(CC)[C@H]1[C@H](O)[C@@H]1O: Ea = 71 kcal/mol; reaction energy 21 kcal/mol
→ CC[C@@H](C)[C@@H]1O[C@H]1C=O: Ea = 76 kcal/mol; reaction energy 11 kcal/mol
→ CCC(C)=C=CC=O.O: Ea = 78 kcal/mol; reaction energy 19 kcal/mol
→ C.C=C(C)/C=C(/O)C=O: Ea = 78 kcal/mol; reaction energy 11 kcal/mol

---

**CC(=O)C(C)/C(C)=C(/C)N**
→ CC1=C(C)[C@@H](C)[C@@](C)(O)N1: Ea = 62 kcal/mol; reaction energy -6 kcal/mol
→ CC1=C(C)[C@@H](C)[C@](C)(O)N1: Ea = 62 kcal/mol; reaction energy -6 kcal/mol
→ C/C=C(/C)C(C)=N.CC=O: Ea = 62 kcal/mol; reaction energy 26 kcal/mol
→ C=C1[C@@H](C)[C@@](C)(O)[C@]1(C)N: Ea = 63 kcal/mol; reaction energy 20 kcal/mol
→ C.CC(=N)/C(C)=C/C(C)=O: Ea = 71 kcal/mol; reaction energy 17 kcal/mol
→ C/C=C(\C)C(C)N.C=C=O: Ea = 77 kcal/mol; reaction energy 34 kcal/mol

---

**C#CN(C)N=C.CS/C=C/CO**
→ C=NN(C)C(=C)C(/C=C\O)SC: Ea = 39 kcal/mol; reaction energy -43 kcal/mol